Computed activation energies (electronic energies, gas phase; relative to separate molecules; machine-learned potential)

# C=C1CCC(N)/C1=C\O

| product | barrier (kcal/mol) |
|---|---|
| C=C1CCC=C1C=O.N | 28.2 ± 0.6 |
| CC1=C(C=O)C(N)CC1 | 81.5 ± 2.1 |
| C=C(CC)/C(C=N)=C/O | 96.3 ± 0.6 |

# CBC.O/C=C\[SiH3]

| product | barrier (kcal/mol) |
|---|---|
| CB(C)C([SiH3])CO | 1.1 ± 0.5 |
| C.CBO/C=C\[SiH3] | 21.7 ± 0.5 |
| CB[C@H]([SiH3])[C@@H](C)O | 22.5 ± 0.5 |
| CB(C)/C([SiH3])=C/O.[H][H] | 25.5 ± 0.5 |
| CB[C@H](O)[C@@H](C)[SiH3] | 28.9 ± 0.5 |

# C=CO.P

| product | barrier (kcal/mol) |
|---|---|
| CC(O)P | 44.6 ± 0.3 |
| OCCP | 53.1 ± 0.3 |
| C=COP.[H][H] | 70.8 ± 0.3 |

# C=[O+][O-].CC(C)(C)/C=C/O

| product | barrier (kcal/mol) |
|---|---|
| CC(C)(C)/C=C/OCOO | -1.9 ± 0.4 |
| CC(C)(C)[C@H]1OOC[C@@H]1O | 4.0 ± 0.4 |
| CC(C)(/C=C/O)CCOO | 25.8 ± 0.4 |